[R]COC=O: calculated barriers against R (electronic energies, gas phase; products apart; closed-shell steps only; lowest routes found)

R = silyl: O=COC[SiH3] → O=C[SiH3].[CH]O

R,barrier / kJ/mol,reaction energy / kJ/mol
chloromethyl,387 ± 2,380 ± 2
trifluoromethoxy,421 ± 3,323 ± 3
fluoro,422 ± 1,320 ± 1
2-thienyl,426 ± 3,353 ± 3
phenyl,427 ± 2,356 ± 2
4-fluorophenyl,427 ± 3,356 ± 3
cyano,430 ± 2,389 ± 2
dimethylphosphino,440 ± 2,375 ± 2
silyl,441 ± 1,398 ± 2
fluoromethyl,456 ± 2,382 ± 2
H,457 ± 1,395 ± 1